Computed reactions and their energies (electronic energies, gas phase; products apart; from a machine-learned potential, ±0.03 eV)

reactant: OB(O)c1ccc(C2CO2)cc1
product: O=CCc1ccc(B(O)O)cc1
reaction energy: -0.92 eV

reactant: OB(O)c1ccc(C2CO2)cc1
product: CC(=O)c1ccc(B(O)O)cc1
reaction energy: -1.28 eV

* * *

reactant: C#CCCC(=O)/N=C\C(=O)O
product: C#CCCC1(O)N=CC(=O)O1
reaction energy: -0.19 eV

reactant: C#CCCC(=O)/N=C\C(=O)O
product: C#CCCC(=O)N=C.O=C=O
reaction energy: -0.31 eV

reactant: C#CCCC(=O)/N=C\C(=O)O
product: C=C1CC1C(=O)/N=C\C(=O)O
reaction energy: 0.15 eV